Lowest calculated barriers found (gas phase, electronic energies; reactants and products apart; closed-shell steps only; machine-learned potential)

{"reactant": "CC(N)(/C=C(\\S)CN)CCP", "reactions_kcal_mol": [{"product": "C[C@]1(N)CCP[C@](S)(CN)C1", "barrier": 50.5, "reaction_energy": -25.4, "error": 2.1}]}

---

{"reactant": "C=C1NO1.C=CN=N", "reactions_kcal_mol": [{"product": "C=C=O.N=NC1CN1", "barrier": 22.7, "reaction_energy": -42.9, "error": 0.6}, {"product": "C1=NNC2(CC1)NO2", "barrier": 30.4, "reaction_energy": -58.7, "error": 0.6, "type": "[4+2] cycloaddition"}, {"product": "C1=NNCC2(C1)NO2", "barrier": 32.8, "reaction_energy": -54.0, "error": 0.6, "type": "[4+2] cycloaddition"}]}

---

{"reactant": "C/C=C/N(O)S.CC=C=CC", "reactions_kcal_mol": [{"product": "CC#C[C@H](C)[C@@H](C)CN(O)S", "barrier": 36.5, "reaction_energy": -25.4, "error": 0.8, "type": "addition"}, {"product": "C=C[C@H]([C@@H](C)/C=C/C)N(O)S", "barrier": 40.1, "reaction_energy": -30.8, "error": 0.8, "type": "addition"}]}

---

{"reactant": "CCC(C)(N)OC=S", "reactions_kcal_mol": [{"product": "C/C=C(\\C)N.O=CS", "barrier": 20.5, "reaction_energy": 15.0, "error": 0.6}, {"product": "C=C(N)CC.O=CS", "barrier": 21.6, "reaction_energy": 14.9, "error": 0.6}]}

---

{"reactant": "NC1CCSC1=O", "reactions_kcal_mol": [{"product": "O[C@]12N[C@H]1CCS2", "barrier": 67.3, "reaction_energy": 33.7, "error": 0.5}, {"product": "NC(=C=O)CCS", "barrier": 68.2, "reaction_energy": 36.7, "error": 0.6}, {"product": "NC1CCS1.[C-]#[O+]", "barrier": 70.3, "reaction_energy": 26.9, "error": 0.5, "type": "loss of carbon monoxide"}, {"product": "NC(C=O)CC=S", "barrier": 75.2, "reaction_energy": 31.7, "error": 0.5}, {"product": "O=C1NC1CCS", "barrier": 77.2, "reaction_energy": 43.1, "error": 0.5}, {"product": "NC1=C(O)SCC1", "barrier": 83.5, "reaction_energy": 18.1, "error": 0.5, "type": "[1,3] hydrogen shift"}, {"product": "CCSC(=O)C=N", "barrier": 112.1, "reaction_energy": 16.6, "error": 0.5}]}

---

{"reactant": "C/C(CO)=N/N.C=C/C(C)=C\\N", "reactions_kcal_mol": [{"product": "C/C(=C/N)C(C)C/C(CO)=N/N", "barrier": 45.8, "reaction_energy": -19.5, "error": 2.2, "type": "addition"}, {"product": "C/C(=C/N)CCOC/C(C)=N\\N", "barrier": 57.3, "reaction_energy": -15.4, "error": 0.8, "type": "addition"}]}